Computed activation energies (electronic energies, gas phase; machine-learned potential, ±0.6 kcal/mol)

product, barrier (kcal/mol)

Start: CN(C=O)C1=CCN1
C=CC(=N)N(C)C=O	29.0
CN=C=CCNC=O	59.3
CN1C2=NC[C@@H]2[C@@H]1O	72.2
CN(C=O)C1=NCC1	75.2